Calculated barriers for different R in [R]CN=C=S with water (addition) (gas phase, no zero-point energy; relative to separate molecules; lowest routes found; ±0.6 kcal/mol)

R = phenoxy: O.S=C=NCOc1ccccc1 → OC(=S)NCOc1ccccc1

barrier, reaction energy (kcal/mol)
- isopropyl  42  -16
- methylthio  41  -18
- 2-furyl  41  -19
- phenoxy  43  -19
- methoxymethyl  43  -19
- trimethylsilyl  43  -15
- 2-hydroxyethyl  42  -19
- acetoxy  40  -21
- acetamido  39  -22
- isopropenyl  43  -18
- chloromethyl  40  -20
- acetyl  41  -21